Calculated reactions (gas phase, electronic energies; relative to separate molecules)

From N=CB(O)O.c1cc[nH]c1

| product | barrier (eV) |
|---|---|
| N[C@@H](B(O)O)[C@H]1C=CN=C1 | 1.28 ± 0.03 |
| OB(O)CNC1C=CN=C1 | 2.73 ± 0.03 |

From C=N.c1cc[nH]c1

| product | barrier (eV) |
|---|---|
| NCC1C=CN=C1 | 1.20 ± 0.02 |
| NCC1C=CC=N1 | 1.31 ± 0.02 |
| N=CC1C=CCN1 | 2.42 ± 0.02 |
| C=NC1C=CCN1 | 2.52 ± 0.09 |
| CNC1C=CN=C1 | 2.55 ± 0.02 |